Lowest calculated barriers found (electronic energies, gas phase; products apart; from a machine-learned potential, ±0.6 kcal/mol)

reaction, reaction energy, barrier (kcal/mol)
CO[Si](C)(F)C1=CC1 -> CC#C[Si](C)(F)OC | -27 | 53
CO[Si](C)(F)C1=CC1 -> C=O.C[SiH](F)C1=CC1 | 55 | 79